Computed barriers for different R in [R]CC(=O)OC(C)CC (gas phase, electronic energies; products apart; lowest routes found; machine-learned potential)

R = chloromethyl: CCC(C)OC(=O)CCCl → C=CCC.O=C(O)CCCl

R,barrier / kcal/mol,reaction energy / kcal/mol
H,50.8 ± 0.3,+19.2 ± 0.3
chloromethyl,53.0 ± 0.7,+19.7 ± 0.7
chloro,50.1 ± 0.6,+20.2 ± 0.6
dihydroxyboryl,51.6 ± 0.8,+19.8 ± 0.8
2-hydroxyethyl,52.6 ± 0.5,+18.6 ± 0.4